Addition, calculated (gas phase, no zero-point energy; relative to separate molecules; closed-shell steps only)

(barrier, reaction energy; kcal/mol)
C=C.[N-]=[N+]=N → CCN=[N+]=[N-]: 24.4 ± 0.3, -21.3 ± 0.3
BC.C=Cc1ccc(Cl)cc1 → CBC/C=C1/C=CC(Cl)=CC1: 25.1 ± 0.8, -5.2 ± 0.8
BO.C=CC(=C)C → C/C=C(/C)CBO: 26.1 ± 0.5, -33.2 ± 0.5
CCC(S)C=O.ClC1=CCN=N1 → CCC(C=O)SN1CCC(Cl)=N1: 35.5 ± 0.8, -14.9 ± 0.8
C=CCC=C.C=[N+]=[N-] → C#[N+][N-]C(C)CC=C: 36.4 ± 0.6, 0.5 ± 0.6
O=CSC1CN1.OCN(O)S → O[C@@H](OCN(O)S)S[C@H]1CN1: 42.2 ± 0.8, -2.8 ± 0.8
C#N.C=CCC#N → C=NC/C=C/C#N: 44.0 ± 0.5, -1.5 ± 0.5
C=Cc1ccccc1.[SiH4] → C=CC1([SiH3])C=CCC=C1: 48.5 ± 0.7, 8.7 ± 0.7
C=CCOC.c1ccncc1 → CO/C=C/CC1CC=CC=N1: 49.9 ± 0.8, 2.4 ± 0.8
C=CC1CCC1.CC(=O)O → C=C(O)OCCC1CCC1: 51.5 ± 0.4, 10.4 ± 0.4
C/C=C(\F)C#N.NN1C(=O)P1F → C/C=C(\F)C(=N)NN1C(=O)P1F: 54.0 ± 0.9, -15.2 ± 0.8
C=CCc1ccccc1.CCO → C=CCC1(OCC)C=CC=CC1: 67.1 ± 0.5, 16.6 ± 0.5
C=Cc1cccs1.N → C=C[C@@H]1SC=C[C@H]1N: 67.2 ± 0.6, 8.6 ± 0.6
C=Cc1ccc(Cl)cc1.N → C=C[C@@H]1C=CC(Cl)=C[C@H]1N: 69.9 ± 0.7, 22.2 ± 0.7
C=CN(C)C.C=Cc1cccs1 → CN(C)/C=C\C/C=C1/CC=CS1: 71.3 ± 0.9, 1.5 ± 0.8